Computed reactions and their energies (gas phase, no zero-point energy; products apart; ±3 kJ/mol)

CCCC(=C=C=C=S)[NH:1][CH2:2][Cl:3]>>CCCC(=C=C=C=S)[N:1]=[CH2:2].[ClH:3]
broken N1-H4, C2-Cl3; formed Cl3-H4
ΔE 76 kJ/mol

CCCC(=C=C=[C:1]=S)[NH:2]CCl>>CCC/C(C#C[CH:1]=S)=[N:2]\CCl
broken N2-H3; formed C1-H3
ΔE -4 kJ/mol

CCCC(=[C:1]=C=C=S)[NH:2]CCl>>CCC/C([CH:1]=C=C=S)=[N:2]\CCl
broken N2-H3; formed C1-H3
ΔE -29 kJ/mol